Lowest calculated barriers found (gas phase, no zero-point energy; reactants and products apart; closed-shell steps only; machine-learned potential)

Reactions of CS/C=C(/N)Cl.N/C=C1/CCS1
- CS[C@@H](C(=N)Cl)[C@@H](N)[C@H]1CCS1: energy change -27.1 ± 0.8 kcal/mol; Ea = 28.0 ± 0.8 kcal/mol

Reactions of CSc1cnco1
- CSc1c[nH+][c-]o1: energy change +29.6 ± 0.5 kcal/mol; Ea = 74.4 ± 0.5 kcal/mol
- CSC=C=NC=O: energy change +27.8 ± 0.5 kcal/mol; Ea = 74.7 ± 0.5 kcal/mol
- C1=NCOC12CS2: energy change +15.8 ± 0.5 kcal/mol; Ea = 79.8 ± 0.5 kcal/mol
- CO/C=N\C=C=S: energy change +37.5 ± 0.5 kcal/mol; Ea = 85.0 ± 0.6 kcal/mol
- [CH2-]/[S+]=C1/CN=CO1: energy change +52.0 ± 0.5 kcal/mol; Ea = 87.8 ± 2.1 kcal/mol

Reactions of CCC(C=O)/C(C)=C1/CC=N1
- C=CN=C=C(C)C(C=O)CC: energy change +3.4 ± 0.8 kcal/mol; Ea = 40.3 ± 0.8 kcal/mol
- CCC(=C/O)/C(C)=C1/CC=N1: energy change +4.1 ± 0.8 kcal/mol; Ea = 73.1 ± 0.8 kcal/mol
- [C-]#[N+]/C(C)=C(/C)C(C=O)CC: energy change -8.4 ± 0.8 kcal/mol; Ea = 75.5 ± 0.8 kcal/mol
- CC[C@@H]1C(=O)[C@@]1(C)C1=NCC1: energy change +16.3 ± 0.8 kcal/mol; Ea = 78.2 ± 2.2 kcal/mol

Reactions of O=NC1=CC1=O
- C#CC(=O)N=O: energy change -12.6 ± 2.0 kcal/mol; Ea = 27.0 ± 2.0 kcal/mol

Reactions of C=CC(OCC)([SiH2]N)C(=C)C
- C=C[C@@H](C(=C)C)[Si@@H](N)OCC: energy change -47.4 ± 0.8 kcal/mol; Ea = 40.6 ± 0.8 kcal/mol
- C=CC([SiH2]N)=C(C)C.CC=O: energy change -1.7 ± 0.8 kcal/mol; Ea = 42.8 ± 0.8 kcal/mol
- C=C(C)/C(=C/C)OCC.N=[SiH2]: energy change +40.1 ± 0.8 kcal/mol; Ea = 49.2 ± 0.8 kcal/mol
- C=C(C)C1(OCC)CCN[SiH2]1: energy change -9.4 ± 0.8 kcal/mol; Ea = 64.9 ± 0.8 kcal/mol
- C#C.CCOC([SiH2]N)=C(C)C: energy change +33.7 ± 0.8 kcal/mol; Ea = 71.5 ± 0.8 kcal/mol

Reactions of CCC(=O)CC1CN1
- CCC(=O)/C=C/CN: energy change -11.2 ± 0.6 kcal/mol; Ea = 54.4 ± 0.6 kcal/mol
- CCC(=O)/C=C\CN: energy change -9.5 ± 0.6 kcal/mol; Ea = 61.2 ± 0.6 kcal/mol
- CCC(=O)C/C=N/C: energy change -11.2 ± 0.6 kcal/mol; Ea = 70.3 ± 0.6 kcal/mol
- C/C=C(/O)CC1CN1: energy change +12.3 ± 0.6 kcal/mol; Ea = 70.8 ± 0.6 kcal/mol
- C=NCCC(=O)CC: energy change -9.1 ± 0.6 kcal/mol; Ea = 71.8 ± 0.6 kcal/mol
- C=C.O=CCC1CN1: energy change +33.4 ± 0.6 kcal/mol; Ea = 87.1 ± 0.6 kcal/mol
- C1=CN1.C=C(O)CC: energy change +77.2 ± 0.6 kcal/mol; Ea = 88.5 ± 0.6 kcal/mol
- CC1CN1.CC=C=O: energy change +29.5 ± 0.6 kcal/mol; Ea = 89.5 ± 0.6 kcal/mol
- C1=NC1.CCC(C)=O: energy change +32.1 ± 0.6 kcal/mol; Ea = 105.6 ± 0.6 kcal/mol

Reactions of C=NC(=S)N=S.CSC(C)NN
- C=N/C(S)=N/SCSC(C)NN: energy change -43.1 ± 2.2 kcal/mol; Ea = 20.2 ± 2.2 kcal/mol
- C=N/C(S)=N/SCC(NN)SC: energy change -36.2 ± 2.2 kcal/mol; Ea = 22.4 ± 2.2 kcal/mol

Reactions of C=C[C@@H](C)C[C@H](C)C(=C)O
- C[C@@H]1CCCC(=O)[C@@H](C)C1: energy change -27.6 ± 0.4 kcal/mol; Ea = 40.8 ± 0.4 kcal/mol